Easiest reactions found, calculated (gas phase, electronic energies; reactants and products apart)

CC1=C(Br)CP1.S=C1O[C@@H]2N[C@H]12
- C=C1PC[C@@]1(Br)S[C@H]1O[C@@H]2N[C@H]12: Ea = 37.0 ± 0.8 kcal/mol   ΔE -1.6 ± 0.8 kcal/mol


CC1(SN=O)CNC1=S
- CC12CN=C1SN(O)S2: Ea = 43.9 ± 0.6 kcal/mol   ΔE 23.3 ± 0.6 kcal/mol
- C=[NH+]/C([S-])=C(/C)SN=O: Ea = 46.6 ± 0.6 kcal/mol   ΔE 28.0 ± 0.6 kcal/mol
- CC1(SN=O)CN=C1S: Ea = 49.7 ± 0.6 kcal/mol   ΔE 13.0 ± 0.6 kcal/mol
- CC1(N=O)CNC(=S)S1: Ea = 51.0 ± 2.1 kcal/mol   ΔE -17.3 ± 0.6 kcal/mol
- CC12CN=C1SONS2: Ea = 52.9 ± 0.6 kcal/mol   ΔE 27.2 ± 0.6 kcal/mol
- C=C(C)SN=O.N=C=S: Ea = 53.9 ± 0.8 kcal/mol   ΔE 9.1 ± 0.6 kcal/mol
- C=C1CNC1=S.ON=S: Ea = 59.8 ± 0.6 kcal/mol   ΔE 31.0 ± 0.6 kcal/mol
- CC(C=N)(C=S)SN=O: Ea = 98.9 ± 0.6 kcal/mol   ΔE 11.6 ± 0.6 kcal/mol


CC1(Br)CCCC1=O
- Br.CC1=CCCC1=O: Ea = 50.8 ± 0.6 kcal/mol   ΔE 14.1 ± 0.6 kcal/mol
- Br.C=C1CCCC1=O: Ea = 50.8 ± 0.6 kcal/mol   ΔE 21.9 ± 0.6 kcal/mol
- O=C1CCCC1CBr: Ea = 69.5 ± 0.6 kcal/mol   ΔE 2.4 ± 0.6 kcal/mol
- CC1(Br)CCC=C1O: Ea = 78.5 ± 0.6 kcal/mol   ΔE 10.0 ± 0.6 kcal/mol
- C=C(Br)CCCC=O: Ea = 86.0 ± 0.6 kcal/mol   ΔE 25.5 ± 0.6 kcal/mol
- CC(Br)CCC=C=O: Ea = 88.9 ± 0.6 kcal/mol   ΔE 22.6 ± 0.6 kcal/mol
- C=CC(C)(Br)C(=C)O: Ea = 94.5 ± 2.1 kcal/mol   ΔE 30.0 ± 0.6 kcal/mol